Computed reactions and their energies (electronic energies, gas phase; reactants and products apart; closed-shell steps only; from a machine-learned potential)

CC(C)CC(C)(O)O
  CC(=O)CC(C)C.O   ΔE 27 ± 1 kJ/mol
  C/C(O)=C/C(C)C.O   ΔE 71 ± 1 kJ/mol
  C/C(O)=C\C(C)C.O   ΔE 76 ± 1 kJ/mol
  C.CC(C)CC(=O)O   ΔE -22 ± 1 kJ/mol
  CC(=O)O.CC(C)C   ΔE -13 ± 1 kJ/mol
  CC(C)C(C)(O)CO   ΔE 37 ± 1 kJ/mol
  C=C(C)O.CC(C)O   ΔE 112 ± 1 kJ/mol

* * *

C=C1CNCO1.C=NC(C)CC
  CC/C(C)=N/CC1(C)CNCO1   ΔE -118 ± 4 kJ/mol

* * *

C=NC(C)SN.CN1CCC1F
  C[C@@H](SN)N1CN(C)CC[C@H]1F   ΔE -161 ± 4 kJ/mol

* * *

CCC1=C(Br)NC1CS
  CC/C(=C\CS)C(=N)Br   ΔE -83 ± 3 kJ/mol
  CC[C@@H]1C(Br)=N[C@H]1CS   ΔE -40 ± 3 kJ/mol
  C=S.CCC1=CNC1Br   ΔE 127 ± 3 kJ/mol
  CC[C@@]12[C@@H](Br)N1[C@@H]2CS   ΔE 68 ± 3 kJ/mol

* * *

C=CC#C[C@@]1(C)O[C@@H]1C
  C=C=C=C=C(C)C(C)O   ΔE 23 ± 2 kJ/mol
  CC1=C=C=CCOC1C   ΔE 73 ± 2 kJ/mol
  C=CC=C=C(C)C(C)=O   ΔE -124 ± 2 kJ/mol

* * *

C=CNCF
  C=CN=C.F   ΔE 65 ± 1 kJ/mol
  C/C=N/CF   ΔE -14 ± 2 kJ/mol
  C/C=[NH+]/[CH-]F   ΔE 173 ± 2 kJ/mol